Computed reactions and their energies (electronic energies, gas phase; products apart; closed-shell steps only)

C=C(OC)OC(C)=S
- COC(=O)CC(C)=S: ΔE = -1.24 ± 0.02 eV  ([1,3] shift of a group)
- C=C(OC)SC(C)=O: ΔE = -0.54 ± 0.02 eV  ([1,3] shift of a group)
- C=C=S.COC(C)=O: ΔE = -0.10 ± 0.02 eV
- C=C=O.COC(C)=S: ΔE = +0.10 ± 0.02 eV  (loss of ketene)
- C#COC.CC(=O)S: ΔE = +1.47 ± 0.02 eV


C=C=CCC1C=CO1
- C=C=CC/C=C/C=O: ΔE = -1.13 ± 0.01 eV  (ring opening)
- C=C=CC/C=C\C=O: ΔE = -1.02 ± 0.01 eV  (ring opening)
- C#C.C=C=CCC=O: ΔE = +0.74 ± 0.01 eV  (retro-[2+2] cycloaddition)


CC[C@@H]1CC[C@@H]1C(C)=C=S
- CC1=C(S)[C@@H](C)[C@@H]2CC[C@H]12: ΔE = -0.98 ± 0.03 eV
- C/C=C\CC/C=C(\C)C=S: ΔE = -0.39 ± 0.03 eV
- C/C=C/CC/C=C(\C)C=S: ΔE = -0.40 ± 0.03 eV
- CC#CS.CCC1C=CC1: ΔE = +1.85 ± 0.03 eV
- CCC1C=C(C)C(=S)CC1: ΔE = -1.49 ± 0.03 eV  ([1,3] shift of a group)


CN=C=C1CNC=N1
- CC1(C#N)CNC=N1: ΔE = -1.47 ± 0.02 eV  ([1,3] shift of a group)
- C/N=C/c1c[nH]cn1: ΔE = -1.45 ± 0.02 eV  ([1,3] hydrogen shift)
- C/N=C1/C2CN=CN12: ΔE = +0.52 ± 0.02 eV
- C/N=C\C1=NC=NC1: ΔE = -0.57 ± 0.03 eV  ([1,5] hydrogen shift)


C/C(P)=C(/F)OCC=N
- C=CNC(C)(P)C(=O)F: ΔE = -1.02 ± 0.03 eV  ([3,3] sigmatropic shift)


CCCC(=O)c1cc[nH]n1
- CCCC(=O)C1=CCN=N1: ΔE = +1.26 ± 0.03 eV  ([1,5] hydrogen shift)
- CCC=C=O.c1cn[nH]c1: ΔE = +1.45 ± 0.03 eV
- CCCC(=O)C1=N[NH2+][C-]=C1: ΔE = +3.23 ± 0.03 eV  ([1,2] hydrogen shift)